Calculated reactions, lowest barriers found (gas phase, electronic energies; relative to separate molecules; products apart, ions in contact; closed-shell steps only)

# CS(=O)C(=O)CC(=O)[O-]
- C=C([O-])S(C)=O.O=C=O: Ea = 12.8 ± 0.6 kcal/mol; ΔE 9.4 ± 0.6 kcal/mol  (dissociation)
- C=C=O.CS(=O)C(=O)[O-]: Ea = 35.5 ± 0.6 kcal/mol; ΔE 18.3 ± 0.6 kcal/mol  (loss of ketene)
- CS(=O)C(=O)/C=C(\[O-])O: Ea = 39.0 ± 0.6 kcal/mol; ΔE 0.5 ± 0.6 kcal/mol  ([1,3] hydrogen shift)
- COC(=O)CC(=O)S[O-]: Ea = 55.5 ± 0.7 kcal/mol; ΔE 3.8 ± 0.7 kcal/mol  ([1,5] shift of a group)

# CSC[C@@H](O)[C@H](O)[C@H]1CO1
- CSC[C@@H](O)[C@H](O)CC=O: Ea = 61.7 ± 2.1 kcal/mol; ΔE -21.3 ± 0.7 kcal/mol
- CSCC(O)/C(O)=C/CO: Ea = 71.0 ± 0.7 kcal/mol; ΔE -13.2 ± 0.7 kcal/mol
- CSC/C(O)=C\C1CO1.O: Ea = 78.3 ± 0.7 kcal/mol; ΔE 12.3 ± 0.7 kcal/mol  (loss of water)
- CSCC(O)/C=C1/CO1.O: Ea = 85.5 ± 0.7 kcal/mol; ΔE 24.1 ± 0.7 kcal/mol  (loss of water)
- CSC.O=C[C@H](O)[C@H]1CO1: Ea = 90.3 ± 0.7 kcal/mol; ΔE 17.8 ± 0.7 kcal/mol
- CSCCO.O=CC1CO1: Ea = 104.1 ± 0.7 kcal/mol; ΔE 20.0 ± 0.7 kcal/mol

# COC(C)(CO)C(C)(C)F
- C=C(C)C(C)(CO)OC.F: Ea = 57.2 ± 0.7 kcal/mol; ΔE 16.3 ± 0.7 kcal/mol  (loss of hydrogen fluoride)
- C=C(CO)C(C)(C)F.CO: Ea = 66.5 ± 0.7 kcal/mol; ΔE 19.1 ± 0.7 kcal/mol  (loss of methanol)
- COC(F)(CO)C(C)(C)C: Ea = 77.0 ± 0.7 kcal/mol; ΔE -3.5 ± 0.7 kcal/mol
- COCC(C)(O)C(C)(C)F: Ea = 81.7 ± 0.7 kcal/mol; ΔE -2.7 ± 0.7 kcal/mol
- C.C=C(C)F.CC(=O)CO: Ea = 96.1 ± 0.7 kcal/mol; ΔE 18.8 ± 0.7 kcal/mol

# C=C1CSC1N.O=C1NCN1
- C=C1CSC1NC1(O)NCN1: Ea = 51.4 ± 0.8 kcal/mol; ΔE 4.9 ± 0.8 kcal/mol  (addition)

# C[C@@H]1S[C]C2=C(N)[C@@]21Cl
- C/C=C(/Cl)C(N)=C=C=S: Ea = 7.1 ± 0.6 kcal/mol; ΔE -56.4 ± 0.6 kcal/mol
- CC1S[C]C([C]N)=C1Cl: Ea = 19.7 ± 0.7 kcal/mol; ΔE -10.5 ± 0.6 kcal/mol  (ring opening)

# CCOP(C)C.CN1NC1=O
- CCOP(C)CC1(O)NN1C: Ea = 77.8 ± 0.8 kcal/mol; ΔE -14.9 ± 0.8 kcal/mol  (addition)
- CN1NC1(O)CCOP(C)C: Ea = 79.3 ± 0.8 kcal/mol; ΔE -17.4 ± 0.8 kcal/mol  (addition)

# C[C@@H]1CON=C(F)[C@H]1C
- C[C@H](C=O)[C@H](C)C(=N)F: Ea = 56.8 ± 2.1 kcal/mol; ΔE -34.3 ± 0.6 kcal/mol
- C/C=C(/F)N=O.C=CC: Ea = 68.3 ± 0.6 kcal/mol; ΔE 50.2 ± 0.6 kcal/mol  (retro-[4+2] cycloaddition)
- C=C(C)C(C)/C(F)=N\O: Ea = 82.6 ± 0.6 kcal/mol; ΔE 8.8 ± 0.6 kcal/mol
- C=C(C)[C@H](C)[C@@H](F)N=O: Ea = 87.9 ± 0.7 kcal/mol; ΔE 26.9 ± 0.6 kcal/mol
- CC1=C=NOCC1C.F: Ea = 95.0 ± 0.6 kcal/mol; ΔE 54.5 ± 0.6 kcal/mol  (loss of hydrogen fluoride)

# CCOCCC1=[S+][BH2-]1
- CCOCC[BH2-]C#[S+]: Ea = 24.5 ± 0.6 kcal/mol; ΔE 12.0 ± 0.6 kcal/mol
- C=C.OCCC1=[S+][BH2-]1: Ea = 73.8 ± 0.6 kcal/mol; ΔE 19.4 ± 0.6 kcal/mol  (loss of ethylene)

# C#CC[C@@H](O)[C@@H](O)Cl
- C#CCC(O)C=O.Cl: Ea = 35.8 ± 0.6 kcal/mol; ΔE 11.6 ± 0.6 kcal/mol  (loss of hydrogen chloride)
- C=C=C.O=CC(O)Cl: Ea = 46.9 ± 0.6 kcal/mol; ΔE 17.8 ± 0.6 kcal/mol
- C#CC/C(O)=C\O.Cl: Ea = 52.0 ± 0.6 kcal/mol; ΔE 21.7 ± 0.6 kcal/mol  (loss of hydrogen chloride)
- C=C1C[C@@H](O)[C@H](Cl)O1: Ea = 59.0 ± 0.6 kcal/mol; ΔE -24.6 ± 0.6 kcal/mol
- C#C/C=C/C(O)Cl.O: Ea = 71.4 ± 0.6 kcal/mol; ΔE 15.1 ± 0.6 kcal/mol  (loss of water)

# CC(=O)C[C@@H](O)[C@@H](O)CC(=O)O
- CC(=O)C[C@H]1OC(O)(O)C[C@@H]1O: Ea = 49.4 ± 0.5 kcal/mol; ΔE 9.7 ± 0.5 kcal/mol
- CC(=O)C[C@H]1OC(=O)C[C@@H]1O.O: Ea = 51.6 ± 0.5 kcal/mol; ΔE 8.2 ± 0.5 kcal/mol  (loss of water)
- C/C(O)=C/[C@@H](O)[C@@H](O)CC(=O)O: Ea = 60.3 ± 0.5 kcal/mol; ΔE 9.6 ± 0.5 kcal/mol
- C/C(O)=C\[C@@H](O)[C@@H](O)CC(=O)O: Ea = 68.8 ± 0.5 kcal/mol; ΔE 13.9 ± 0.5 kcal/mol  ([1,3] hydrogen shift)
- C=C(O)C[C@@H](O)[C@@H](O)CC(=O)O: Ea = 72.3 ± 0.5 kcal/mol; ΔE 13.7 ± 0.5 kcal/mol  ([1,3] hydrogen shift)
- CC(=O)C[C@@H](O)[C@H](C)O.O=C=O: Ea = 77.3 ± 0.5 kcal/mol; ΔE -2.6 ± 0.5 kcal/mol  (loss of carbon dioxide)
- CC(=O)C/C(O)=C/CC(=O)O.O: Ea = 79.5 ± 0.5 kcal/mol; ΔE 11.9 ± 0.5 kcal/mol  (loss of water)

# C=C(C)CO[C@@H]1C[C@@H]1C
- C=C(C)C.CC1CC1=O: Ea = 55.4 ± 0.4 kcal/mol; ΔE 14.5 ± 0.4 kcal/mol
- C=C(C)CO/C(C)=C\C: Ea = 69.8 ± 0.4 kcal/mol; ΔE -12.2 ± 0.4 kcal/mol
- C=C(C)COC(=C)CC: Ea = 72.2 ± 0.4 kcal/mol; ΔE -13.6 ± 0.4 kcal/mol
- C=CC(C)OCC(=C)C: Ea = 74.8 ± 0.4 kcal/mol; ΔE -8.5 ± 0.4 kcal/mol
- C=C(C)CO.CC1C=C1: Ea = 83.3 ± 0.4 kcal/mol; ΔE 41.9 ± 0.4 kcal/mol

# O[C@H](Br)[C@@H](O)Cc1ccccc1
- Br.O=CC(O)Cc1ccccc1: Ea = 34.1 ± 0.9 kcal/mol; ΔE 14.2 ± 0.9 kcal/mol  (loss of hydrogen bromide)
- C=C1C=CC=CC1.O=CC(O)Br: Ea = 63.8 ± 0.8 kcal/mol; ΔE 48.9 ± 0.8 kcal/mol
- O.OC(Br)/C=C/c1ccccc1: Ea = 76.7 ± 0.8 kcal/mol; ΔE 13.5 ± 0.8 kcal/mol  (loss of water)
- O.O/C(=C\Br)Cc1ccccc1: Ea = 86.0 ± 0.8 kcal/mol; ΔE 11.9 ± 0.8 kcal/mol  (loss of water)
- O[C@H](Br)[C@@H]1C[C@@H]2C=CC=C[C@H]2O1: Ea = 92.0 ± 0.9 kcal/mol; ΔE 31.7 ± 0.8 kcal/mol